Computed reactions, easiest found (gas phase, electronic energies; reactants and products apart; closed-shell steps only)

reaction, reaction energy, barrier (kJ/mol)
OC1(S)ON=CCS1 -> O=C(S)O/N=C\CS | -54 ± 2 | 142 ± 2
OC1(S)ON=CCS1 -> O/N=C\CSC(O)=S | -35 ± 2 | 145 ± 2
OC1(S)ON=CCS1 -> OC(=S)O/N=C\CS | -25 ± 2 | 146 ± 2
OC1(S)ON=CCS1 -> O=C(S)SC/C=N\O | -61 ± 2 | 158 ± 2
OC1(S)ON=CCS1 -> O.S=C1ON=CCS1 | +18 ± 2 | 176 ± 2
OC1(S)ON=CCS1 -> O=NCCSC(=O)S | +2 ± 2 | 179 ± 2
OC1(S)ON=CCS1 -> O=NCCSC(O)=S | +21 ± 2 | 181 ± 2
OC1(S)ON=CCS1 -> C=CN=O.OC(=S)S | +117 ± 2 | 185 ± 2
BrC1CS1.O=CO -> OC(O)C1(Br)CS1 | -16 ± 2 | 295 ± 2
CC(=O)OC1CS1.O=CO -> C[C@@](O)(OC=O)O[C@@H]1CS1 | +4 ± 3 | 66 ± 3
CC(=O)OC1CS1.O=CO -> CC(=O)OC=O.OC1CS1 | +49 ± 3 | 174 ± 3
C1CS1.[SiH4] -> [H][H].[SiH3]C1CS1 | +17 ± 1 | 315 ± 1
BC.N#CC1CS1 -> CB/N=C\C1CS1 | -181 ± 2 | 20 ± 2
BC.N#CC1CS1 -> C[BH-]1[S+]2CC12C#N.[H][H] | -36 ± 2 | 96 ± 2
BC.N#CC1CS1 -> C[BH-]1C(C#N)[S+]1C | -171 ± 2 | 200 ± 2
BC.N#CC1CS1 -> C=C(S)C#[N+][BH2-]C | -59 ± 2 | 239 ± 9
C/C=C(/N)CSC -> C=C(N)CC.C=S | +106 ± 2 | 171 ± 2
C/C=C(/N)CSC -> C=CC(=C)N.CS | +85 ± 2 | 247 ± 2
C/C=C(/N)CSC -> CCC(=N)CSC | -22 ± 2 | 277 ± 2
C/C=C(/N)CSC -> C/C=C(/[NH3+])[CH-]SC | +209 ± 2 | 286 ± 2
C/C=C(/N)CSC -> C=C/C(N)=C\SC.[H][H] | +143 ± 2 | 288 ± 2
C[C@@H]1SC(F)(F)N2C[C@H]12 -> CC1SC(F)(F)[NH+]2C[C-]12 | +219 ± 3 | 282 ± 3
C[C@@H]1SC(F)(F)N2C[C@H]12 -> CC(=S)CCN=C(F)F | -1 ± 3 | 284 ± 3
C[C@@H]1SC(F)(F)N2C[C@H]12 -> C[C@@H]1SC(F)=N[C@@H]1CF | -54 ± 3 | 290 ± 3
C[C@@H]1SC(F)(F)N2C[C@H]12 -> CC(C=S)CN=C(F)F | +17 ± 3 | 296 ± 3
C[C@@H]1SC(F)(F)N2C[C@H]12 -> C[C@@H]1SC(F)=NC[C@H]1F | -59 ± 3 | 306 ± 3
C[C@@H]1SC(F)(F)N2C[C@H]12 -> C=CC1CN1C(F)(F)S | +94 ± 3 | 340 ± 3
CBC.CC1CS1 -> CB(C)CC1CS1.[H][H] | +12 ± 2 | 120 ± 2
CBC.CC1CS1 -> C.CBCC1CS1 | -4 ± 2 | 151 ± 2
CBC.CC1CS1 -> CC[S+]1C[B-]1(C)C | -131 ± 2 | 210 ± 2
CBC.CC1CS1 -> C=C(C)[SH+][BH-](C)C | -26 ± 2 | 241 ± 9